Computed reactions and their energies (electronic energies, gas phase; reactants and products apart; closed-shell steps only; machine-learned potential)

C=C1C[C:1](C)([F:2])[CH2:3]C1=O>>C=C1C[C:1](C)=[CH:3]C1=O.[FH:2]
broken C1-F2, C3-H4; formed F2-H4
energy change +39 ± 3 kJ/mol

C=C1C[C:1]([CH3:2])([F:3])CC1=O>>C=C1C[C:1](=[CH2:2])CC1=O.[FH:3]
broken C1-F3, C2-H4; formed F3-H4
energy change +79 ± 3 kJ/mol

C=C1CC(C)(F)[CH2:1]C1=[O:2]>>C=C1CC(C)(F)[CH:1]=C1[OH:2]
broken C1-H3; formed O2-H3
energy change +33 ± 3 kJ/mol

O=C1CC(F)([CH3:3])C[C:2]1=[CH2:1]>>O=C1C[C@@]2(F)C[C@:2]1([CH3:1])[CH2:3]2
broken C3-H4; formed C1-H4, C2-C3
energy change +45 ± 3 kJ/mol

C=C1C[C:1](F)([CH3:2])[CH2:3]C1=[O:4]>>C=C(C[C:1](F)=[CH2:2])C(=[CH2:3])[OH:4]
broken C1-C3, C2-H5; formed O4-H5
energy change +131 ± 3 kJ/mol

C=C1C(=O)[CH2:3][C:2](C)(F)[CH2:1]1>>C=C(C(=O)/[CH:3]=[C:2](/C)F)[CH3:1]
broken C1-C2, C3-H4; formed C1-H4
energy change +79 ± 3 kJ/mol

CNC(=N)C(=O)[NH:1]C(C)[NH2:2]>>CNC(=N)/C([O-])=[N:1]/C(C)[NH3+:2]
broken N1-H3; formed N2-H3
energy change +153 ± 3 kJ/mol

CC(N)N[C:2](C(=N)[NH:1]C)=[O:3]>>C[C@@H](N)N[C@:2]1([OH:3])C(=N)[N:1]1C
broken N1-H4; formed N1-C2, O3-H4
energy change +242 ± 3 kJ/mol

CC(N)N[C:3](C([NH:1]C)=[NH:2])=[O:4]>>C[C@@H](N)N[C@@:3]1([OH:4])/C(=[N:1]/C)[NH:2]1
broken N1-H5; formed N2-C3, O4-H5
energy change +254 ± 3 kJ/mol

CC(N)N[C:3](=O)[C:2](=N)[NH:1]C>>CC(N)N[CH:3]=O.C[N:1]=[C:2]=N
broken N1-H4, C2-C3; formed C3-H4
energy change +132 ± 3 kJ/mol

F[C@@:1]12CC[C@:2]1(Cl)[CH2:3][NH:4]C=N2>>F/[C:1](CC[C:2](Cl)=[CH2:3])=N\C=[NH:4]
broken C1-C2, C3-N4
energy change +45 ± 3 kJ/mol

F[C@@]12CC[C@:1]1([Cl:2])[CH2:3]NC=N2>>FC12CC[C:1]1=[CH:3]NC=N2.[ClH:2]
broken C1-Cl2, C3-H4; formed Cl2-H4
energy change +82 ± 3 kJ/mol

Cl[C@@]12CNC=N[C@:2]1([F:1])[CH2:3]C2>>ClC12CNC=N[C:2]1=[CH:3]C2.[FH:1]
broken F1-C2, C3-H4; formed F1-H4
energy change +89 ± 3 kJ/mol

F[C@@:1]12[C@@](Cl)(CNC=[N:3]1)C[CH2:2]2>>F[C:1]1=[CH:2]CC1(Cl)CNC=[NH:3]
broken C1-N3, C2-H4; formed N3-H4
energy change +105 ± 3 kJ/mol

F[C@@]12CC[C@:1]1(Cl)[CH2:2][NH:3]C=N2>>F[C@@]1(/N=C\[N:3]=[CH2:2])CC[C@H:1]1Cl
broken C1-C2, N3-H4; formed C1-H4
energy change +121 ± 3 kJ/mol

CC[CH2:2]/C=C(/C)C=[CH2:1]>>CC/[CH:2]=C/C(C)=C\[CH3:1]
broken C2-H3; formed C1-H3
energy change -9 ± 1 kJ/mol

CCC/[CH:2]=C(/C)C=[CH2:1]>>CCC[CH:2]1C(C)=C[CH2:1]1
formed C1-C2
energy change +36 ± 1 kJ/mol

C/C(=C/C[CH2:3]C)[CH:2]=[CH2:1]>>CC1=CC[C@H:3](C)[C@@H:2]1[CH3:1]
broken C3-H4; formed C1-H4, C2-C3
energy change -67 ± 1 kJ/mol

CC([SiH3])(Cl)[OH:3].CO[Si:1]1(O)C[CH2:2]1>>CO[Si@:1](O)(C[CH3:2])[O:3][C@](C)([SiH3])Cl
broken Si1-C2, O3-H4; formed Si1-O3, C2-H4
energy change -320 ± 3 kJ/mol

CO[Si:1]1(O)C[CH2:2]1.OC([SiH3])(Cl)[CH3:3]>>CO[Si@:1](O)(C[CH3:2])[CH2:3][C@@](O)([SiH3])Cl
broken Si1-C2, C3-H4; formed Si1-C3, C2-H4
energy change -205 ± 3 kJ/mol

COC(O)[N:3]=[NH:4].C[C:1]1=C([NH2:2])ON1F>>CO[C@@H](O)[N:3]([C@:1]1(C)C(=[NH:2])ON1F)[NH2:4]
broken N2-H5; formed C1-N3, H5-N4
energy change -141 ± 4 kJ/mol